Calculated reactions, lowest barriers found (electronic energies, gas phase; from a machine-learned potential, ±2 kJ/mol)

reaction, reaction energy, barrier (kJ/mol)
COC#C/N=C(\C)N>>C=C(N)N=C=COC  -7  192